Computed reactions, easiest found (electronic energies, gas phase; products apart; closed-shell steps only; from a machine-learned potential)

reactant: NOC1(CP)CPNC1=S
product: NOC1(CP)CPN=C1S
reaction energy: 14 ± 1 kcal/mol
barrier: 42 ± 1 kcal/mol

reactant: NOC1(CP)CPNC1=S
product: N=O.PCC1=C(S)NPC1
reaction energy: 44 ± 1 kcal/mol
barrier: 50 ± 1 kcal/mol

reactant: NOC1(CP)CPNC1=S
product: NO[C@@]1(CP)CP=[NH+][C@@H]1[S-]
reaction energy: 34 ± 2 kcal/mol
barrier: 64 ± 2 kcal/mol

reactant: NOC1(CP)CPNC1=S
product: NO[C@@]1(CP)CP=[NH+][C@H]1[S-]
reaction energy: 38 ± 1 kcal/mol
barrier: 66 ± 2 kcal/mol